Computed activation energies (gas phase, no zero-point energy; relative to separate molecules; closed-shell steps only; from a machine-learned potential)

# SCC1=CCCOC1

| product | barrier (kcal/mol) |
|---|---|
| C=C1COCCC1S | 52.6 ± 0.6 |
| C1COCC2(C1)CS2 | 54.7 ± 0.6 |
| C1C[C@@H]2SC[C@H]2CO1 | 61.6 ± 2.1 |
| C=C1C=CCOC1.S | 70.4 ± 0.7 |
| C=C/C=C(\CO)CS | 74.5 ± 0.6 |
| C=C(CS)CCC=O | 80.4 ± 0.6 |

# CCO[C@@H]1C[C@H]1C

| product | barrier (kcal/mol) |
|---|---|
| C=CCCOCC | 65.7 ± 0.3 |
| C/C=C(\C)OCC | 69.7 ± 2.0 |
| C/C=C/COCC | 69.9 ± 0.3 |
| C=CC(C)OCC | 70.6 ± 2.0 |
| CC/C=C/OCC | 73.9 ± 0.4 |

# C=N/C=C\C1(CBr)CO1

| product | barrier (kcal/mol) |
|---|---|
| BrCC1=CC=NCOC1 | 27.3 ± 0.6 |
| BrC[C@@]1([C@@H]2C=NC2)CO1 | 42.7 ± 0.6 |
| C=[NH+]/C=C\C(=C\[O-])CBr | 46.2 ± 2.1 |
| BrCC1=CC=NCCO1 | 54.3 ± 0.6 |
| C=NC=C=C(CO)CBr | 70.0 ± 0.6 |
| BrCC/N=C\C=C1\CO1 | 72.2 ± 0.6 |

# BrC1=NOCC1.N/C=C1/OC1F

| product | barrier (kcal/mol) |
|---|---|
| N[C@@H]([C@H]1O[C@@H]1F)N1OCC=C1Br | 30.9 ± 0.8 |

# C[Si@@H]1C[C@@H]2C=C[C@@]1(C)C2

| product | barrier (kcal/mol) |
|---|---|
| CC1=C[C@@H]2C[C@@H]2C[Si@H]1C | 60.5 ± 2.1 |
| C=[SiH]CC1CC=C(C)C1 | 74.1 ± 0.6 |
| C[SiH](C)C1(C)C=C=CC1 | 109.8 ± 0.7 |

# C=C(C)C(F)(F)CC

| product | barrier (kcal/mol) |
|---|---|
| C=C(C)/C(F)=C/C.F | 62.9 ± 0.6 |
| CC[C@@]1(F)C[C@]1(C)F | 76.6 ± 0.6 |
| CC1C(C)(C)C1(F)F | 78.5 ± 0.6 |
| C.C#CC(F)(F)CC | 121.4 ± 0.6 |